Lowest calculated barriers found (gas phase, electronic energies; reactants and products apart; closed-shell steps only)

reactant: CC/C(C)=C/[C@@H]1[C@H](O)N1C
product: CC/C(C)=C/C(C=O)NC
reaction energy: -14.6 ± 0.7 kcal/mol
barrier: 42.6 ± 0.7 kcal/mol


reactant: CS/C=C1\CO1.ON=C1CCC1
product: CSCC1(C2(N=O)CCC2)CO1
reaction energy: -21.0 ± 0.8 kcal/mol
barrier: 34.0 ± 0.9 kcal/mol


reactant: C1=C2[BH-](SC3=[NH+]CSN3)CC2=NN1
product: B(Cc1cc[nH]n1)SC1=NCSN1
reaction energy: -31.2 ± 0.9 kcal/mol
barrier: 10.4 ± 0.9 kcal/mol

reactant: C1=C2[BH-](SC3=[NH+]CSN3)CC2=NN1
product: C1N=C(S[BH-]2CC3=C2C[NH+]=N3)NS1
reaction energy: 32.3 ± 0.9 kcal/mol
barrier: 34.5 ± 0.9 kcal/mol


reactant: CC[SiH](CC)CC
product: C=C.CC[SiH2]CC
reaction energy: 33.1 ± 0.5 kcal/mol
barrier: 87.1 ± 0.5 kcal/mol

reactant: CC[SiH](CC)CC
product: CC=[Si](CC)CC.[H][H]
reaction energy: 55.6 ± 0.5 kcal/mol
barrier: 89.8 ± 0.5 kcal/mol

reactant: CC[SiH](CC)CC
product: CC[Si]1(CC)CC1.[H][H]
reaction energy: 44.1 ± 0.5 kcal/mol
barrier: 90.3 ± 0.5 kcal/mol

reactant: CC[SiH](CC)CC
product: C/C=[SiH]/CC.CC
reaction energy: 49.2 ± 0.5 kcal/mol
barrier: 97.4 ± 0.5 kcal/mol

reactant: CC[SiH](CC)CC
product: C/C=[SiH]\CC.CC
reaction energy: 49.2 ± 0.5 kcal/mol
barrier: 98.5 ± 0.5 kcal/mol

reactant: CC[SiH](CC)CC
product: CC[Si](C)(C)CC
reaction energy: -13.6 ± 0.5 kcal/mol
barrier: 111.9 ± 2.1 kcal/mol

reactant: CC[SiH](CC)CC
product: CCC[SiH](C)CC
reaction energy: -2.4 ± 0.5 kcal/mol
barrier: 117.7 ± 2.1 kcal/mol


reactant: SC1(S)SCCC2(BOC2)S1
product: OC[C@@]12BS[C@@](S)(SCC1)S2
reaction energy: -8.6 ± 0.8 kcal/mol
barrier: 31.3 ± 0.8 kcal/mol

reactant: SC1(S)SCCC2(BOC2)S1
product: S=C(S)SC1(CCS)BOC1
reaction energy: 5.1 ± 0.8 kcal/mol
barrier: 36.9 ± 0.8 kcal/mol

reactant: SC1(S)SCCC2(BOC2)S1
product: B=O.C=C1CCSC(S)(S)S1
reaction energy: -1.5 ± 0.8 kcal/mol
barrier: 36.9 ± 0.8 kcal/mol

reactant: SC1(S)SCCC2(BOC2)S1
product: S=C(S)SCCC1(S)BOC1
reaction energy: 6.2 ± 0.8 kcal/mol
barrier: 38.9 ± 0.8 kcal/mol

reactant: SC1(S)SCCC2(BOC2)S1
product: S.S=C1SCCC2(BOC2)S1
reaction energy: 8.8 ± 0.8 kcal/mol
barrier: 40.1 ± 0.8 kcal/mol

reactant: SC1(S)SCCC2(BOC2)S1
product: S[C@@]12SBOC[C@H](CCS1)S2
reaction energy: -14.9 ± 0.8 kcal/mol
barrier: 49.3 ± 0.8 kcal/mol

reactant: SC1(S)SCCC2(BOC2)S1
product: SC1(S)SCCC2([BH2-][O+]=C2)S1
reaction energy: 29.2 ± 0.8 kcal/mol
barrier: 59.4 ± 0.8 kcal/mol


reactant: O[C@@]1(/N=N/S)CN2C[C@H]21
product: O[C@@]1(NN=S)CN2C[C@H]21
reaction energy: 1.3 ± 0.6 kcal/mol
barrier: 30.6 ± 0.6 kcal/mol

reactant: O[C@@]1(/N=N/S)CN2C[C@H]21
product: C=NC/C=C(O)\N=N\S
reaction energy: -19.9 ± 0.6 kcal/mol
barrier: 43.8 ± 2.1 kcal/mol

reactant: O[C@@]1(/N=N/S)CN2C[C@H]21
product: OC1=NN(S)C2CN2C1
reaction energy: -21.3 ± 0.6 kcal/mol
barrier: 63.9 ± 0.7 kcal/mol